Easiest reactions found, calculated (electronic energies, gas phase; relative to separate molecules; closed-shell steps only; machine-learned potential, ±4 kJ/mol)

Reactions of FC1(F)C=CC1.FC1C=CON1
* F[C@H]1C[C@H]([C@@H]2C=CC2(F)F)ON1, energy change -90 kJ/mol, activation energy 171 kJ/mol
* FC1C=CON1C1CC(F)(F)C1, energy change -123 kJ/mol, activation energy 192 kJ/mol
* FC1=C[C@H]([C@@H]2ON[C@@H](F)[C@@H]2F)C1, energy change -59 kJ/mol, activation energy 281 kJ/mol